Calculated reactions (gas phase, no zero-point energy; relative to separate molecules; closed-shell steps only)

reaction, barrier (kcal/mol)
CCC(C)(C)C >> C=C(C)C.CC  110.8 ± 0.2
CCC(C)(C)C >> C=C.CC(C)C  112.1 ± 0.3
CCC(C)(C)C >> C=CC(C)(C)C.[H][H]  125.0 ± 0.2
CCC(C)(C)C >> CC(C)C(C)C  129.8 ± 0.2
CCC(C)(C)C >> CCC(C)CC  134.6 ± 2.0
CCC#CSNC >> C=N.CCC=C=S  37.2 ± 0.5
CCC#CSNC >> CC=C=C=S.CN  52.5 ± 0.5
CCC#CSNC >> C#CCC.CN=S  87.8 ± 2.1
CC[BH-]1[NH2+]C1(CC)CN >> CCB(N)C(CC)CN  42.2 ± 0.6
CC[BH-]1[NH2+]C1(CC)CN >> CCB1NC1(CC)CN.[H][H]  52.0 ± 0.6
CC[BH-]1[NH2+]C1(CC)CN >> CCBNC(CC)CN  60.7 ± 0.6
[BH3-][O+]=C=NCc1ccc(OC)cc1 >> BO/C=N/Cc1ccc(OC)cc1  13.4 ± 0.9
C=C(C)NCC(C)C >> C=C(C)C.CC(C)=N  56.7 ± 0.6
C=C(C)NCC(C)C >> CC(C)=NCC(C)C  61.1 ± 0.6
C=C(C)NCC(C)C >> C=C([CH2-])[NH2+]CC(C)C  76.1 ± 0.6
C=C(C)NCC(C)C >> C=NC(=C)C.CCC  106.9 ± 0.6
C#CCCC(=O)[O-] >> O=C1CC[C-]=CO1  26.4 ± 0.3
C#CCCC(=O)[O-] >> [C-]#CCCC(=O)O  34.6 ± 0.3
C#CCCC(=O)[O-] >> C#CC/C=C(\[O-])O  54.6 ± 0.3
C#CCCC(=O)[O-] >> C=C=COC(=C)[O-]  55.5 ± 0.3
C#CCCC(=O)[O-] >> O=C1CCO1.[C-]#C  61.7 ± 0.3
CCC#C/C=C(/CCl)SC >> C=C(C=C=C(Cl)CC)SC  58.6 ± 0.7
CCC#C/C=C(/CCl)SC >> CCC(C)=C=CC(=S)CCl  62.2 ± 0.7
CCC#C/C=C(/CCl)SC >> C=S.CCC#C/C=C/CCl  75.1 ± 2.1
CCC#C/C=C(/CCl)SC >> CCC=C=C/C(=C/Cl)SC  75.8 ± 0.7
CC1=NC1=N.O=C(Cl)C1=CS1 >> CC12C(=N)N1C1/C(=C(/[O-])Cl)[S+]12  3.7 ± 0.8
CC1=NC1=N.O=C(Cl)C1=CS1 >> C[C@@]1([C@]2(C(=O)Cl)C=[S+]2)N=C1[NH-]  4.4 ± 0.8